Easiest reactions found, calculated (gas phase, no zero-point energy; products apart; closed-shell steps only)

Reactant: C=CCC(CC(=O)OC)(OC)OC
Product: COC1=CC(OC)(OC)CC(C)O1
Barrier: 2.78 ± 0.02 eV
Reaction energy: 0.42 ± 0.02 eV

Reactant: C=CCC(CC(=O)OC)(OC)OC
Product: COC1(O)CC=CC(OC)(OC)C1
Barrier: 3.72 ± 0.02 eV
Reaction energy: 0.08 ± 0.02 eV

Reactant: COC(C)(OC)OC
Product: C=C(OC)OC.CO
Barrier: 3.10 ± 0.01 eV
Reaction energy: 1.11 ± 0.01 eV

Reactant: COC(C)(OC)OC
Product: COC.COC(C)=O
Barrier: 3.11 ± 0.01 eV
Reaction energy: -0.19 ± 0.01 eV

Reactant: COC(C)(OC)OC
Product: C.COCC(=O)OC
Barrier: 4.54 ± 0.01 eV
Reaction energy: -0.25 ± 0.01 eV

Reactant: COC(C)(OC)OC
Product: CC.COC(=O)OC
Barrier: 4.91 ± 0.09 eV
Reaction energy: -0.83 ± 0.01 eV

Reactant: COC(=O)C(C)(OC)OC
Product: C=O.COC(C)(C=O)OC
Barrier: 3.34 ± 0.02 eV
Reaction energy: 1.45 ± 0.02 eV

Reactant: COC(=O)C(C)(OC)OC
Product: C=C(OC)OC.COC=O
Barrier: 3.35 ± 0.02 eV
Reaction energy: 1.06 ± 0.02 eV

Reactant: COC(=O)C(C)(OC)OC
Product: C=O.COC(=O)C(C)OC
Barrier: 3.45 ± 0.09 eV
Reaction energy: 0.62 ± 0.02 eV

Reactant: COC(=O)C(C)(OC)OC
Product: COC(C)=O.COC(C)=O
Barrier: 4.65 ± 0.09 eV
Reaction energy: -0.93 ± 0.02 eV

Reactant: COC(=O)C(C)(OC)OC
Product: C=O.COC(C)([C]O)OC
Barrier: 4.79 ± 0.02 eV
Reaction energy: 3.66 ± 0.02 eV

Reactant: COC(CF)OC
Product: COCC(F)OC
Barrier: 3.06 ± 0.02 eV
Reaction energy: -0.12 ± 0.02 eV

Reactant: COC(CF)OC
Product: C=C(OC)OC.F
Barrier: 3.12 ± 0.02 eV
Reaction energy: 0.35 ± 0.02 eV

Reactant: COC(CF)OC
Product: CO.CO/C=C/F
Barrier: 3.15 ± 0.02 eV
Reaction energy: 1.03 ± 0.02 eV

Reactant: COC(CF)OC
Product: CO.CO/C=C\F
Barrier: 3.16 ± 0.02 eV
Reaction energy: 1.03 ± 0.02 eV

Reactant: COC(CF)OC
Product: COC.O=CCF
Barrier: 3.39 ± 0.02 eV
Reaction energy: 0.59 ± 0.02 eV

Reactant: COC(CF)OC
Product: COC1CCO1.F
Barrier: 4.00 ± 0.02 eV
Reaction energy: 0.36 ± 0.02 eV

Reactant: COC(CF)OC
Product: COC(=CF)OC.[H][H]
Barrier: 4.57 ± 0.02 eV
Reaction energy: 1.74 ± 0.02 eV